Lowest calculated barriers found (gas phase, electronic energies; closed-shell steps only; ±3 kJ/mol)

reaction, barrier, reaction energy (kJ/mol)
CC1=[O+]C(OC(C)(C)C)=C(C)C1 >> C=C1CC(C)C(OC(C)(C)C)=[O+]1  255  -57
COCC(C=[N+](C)C)N(C)C >> C/[O+]=C/C(CN(C)C)N(C)C  211  151